Lowest calculated barriers found (gas phase, electronic energies; relative to separate molecules; products apart, ions in contact; closed-shell steps only)

From C=CC#C[C@]12CNN1[C@@H]2CC
- C=CC=C=C1CNN1/C=C\C: barrier 48.5 ± 0.8 kcal/mol; reaction energy -5.0 ± 0.8 kcal/mol
- C=CC#CC1(/C=C\C)CNN1: barrier 73.0 ± 0.8 kcal/mol; reaction energy -2.2 ± 0.8 kcal/mol

* * *

From CC[C@]1(C)[C@H](NO)P1C
- CCC(C)(/C=[NH+]/[O-])PC: barrier 35.9 ± 0.6 kcal/mol; reaction energy 1.7 ± 0.6 kcal/mol
- CCC(C)(C=N)P(C)O: barrier 39.8 ± 0.6 kcal/mol; reaction energy -57.3 ± 0.6 kcal/mol
- CCC(C)=P(C)(O)C=N: barrier 56.2 ± 2.1 kcal/mol; reaction energy -29.1 ± 0.7 kcal/mol
- C=P[C@@H](NO)[C@@H](C)CC: barrier 64.2 ± 2.1 kcal/mol; reaction energy 7.2 ± 0.6 kcal/mol
- CCC(C)(/C=N/O)PC: barrier 71.5 ± 0.6 kcal/mol; reaction energy -11.7 ± 0.6 kcal/mol

* * *

From CCC1=COO1.ClC1OCOO1
- CCC1=[O+]OC1OCOC=O.[Cl-]: barrier 25.9 ± 2.2 kcal/mol; reaction energy -15.8 ± 2.2 kcal/mol

* * *

From CNC(C)NC.ClC1=CCCS1
- CN[C@H](C)NC[C@@H]1CCS[C@H]1Cl: barrier 57.3 ± 2.2 kcal/mol; reaction energy -26.4 ± 0.8 kcal/mol

* * *

From NO[C@]1(S)ONC[C@H]1F
- FC1CNOC1=S.NO: barrier 38.2 ± 0.7 kcal/mol; reaction energy 12.1 ± 0.6 kcal/mol
- F.NOC1(S)C=CNO1: barrier 65.8 ± 0.6 kcal/mol; reaction energy 10.5 ± 0.6 kcal/mol

* * *

From C/C=C1\C2=C(C)C[C@](O)(F)[C@@H]21
- C/C=C1\C2=C(C)CC(=O)C21.F: barrier 41.4 ± 0.8 kcal/mol; reaction energy 8.9 ± 0.8 kcal/mol